[R]C1=CC(=O)C=CC1=O with formic acid (addition): calculated barriers for 5 substituents R (electronic energies, gas phase; relative to separate molecules; closed-shell steps only; lowest routes found; ±1.1 kcal/mol)

R = aminomethyl: NCC1=CC(=O)C=CC1=O.O=CO → NCC1=CC(=O)C(OC=O)CC1=O

R,barrier / kcal/mol,reaction energy / kcal/mol
trifluoromethyl,38,-8
propargyl,56,-10
methylsulfonyl,58,-9
aminomethyl,58,-8
trifluoromethoxy,61,-7